Easiest reactions found, calculated (electronic energies, gas phase; products apart, ions in contact; closed-shell steps only; machine-learned potential)

reaction, barrier, reaction energy (eV)
CC[C@@H]1[C@@H](C)[C@@H](C)N1C>>C/C=C/CC.C/C=N\C  2.87 ± 0.09  0.66 ± 0.03
CC(N)(N)Br>>CC(N)=[NH2+].[Br-]  0.20 ± 0.02  -0.14 ± 0.02
NC1=NCCC(Cl)=C1>>C=N/C(N)=C\C(=C)Cl  1.98 ± 0.02  1.38 ± 0.02
NC1=NCCC(Cl)=C1>>N=C1C=C(Cl)CCN1  1.99 ± 0.02  -0.01 ± 0.02
NC1=NCCC(Cl)=C1>>NC1=CC(Cl)CC=N1  2.19 ± 0.02  0.18 ± 0.02
NC1=NCCC(Cl)=C1>>NC1=CC(Cl)=CCN1  2.21 ± 0.02  0.39 ± 0.02
NC1=NCCC(Cl)=C1>>N[C@@]12C[C@]1(Cl)CC=N2  3.12 ± 0.02  0.92 ± 0.02
NC1=NCCC(Cl)=C1>>N[C-]1C=C(Cl)CC=[NH+]1  3.18 ± 0.02  1.49 ± 0.02
NC1=NCCC(Cl)=C1>>NC1=C[C@@H](Cl)[C@H]2CN12  3.24 ± 0.02  1.08 ± 0.02
NC1=NCCC(Cl)=C1>>C=C(Cl)CCN=C=N  4.22 ± 0.03  0.95 ± 0.02
CCPON=C=C(C)N>>CCPO/N=C/C(C)=N  1.82 ± 0.03  -0.96 ± 0.03
CCPON=C=C(C)N>>C=C.CC(N)=C=NOP  2.52 ± 0.03  1.37 ± 0.03
C[C@@H]1CNC(=O)[C@@]1(O)F>>CC1CNC(=O)C1=O.F  2.08 ± 0.03  0.61 ± 0.03
C[C@@H]1CNC(=O)[C@@]1(O)F>>C[C@@H]1C[NH2+]C(=O)[C@@]1([O-])F  2.33 ± 0.03  2.23 ± 0.03
C[C@@H]1CNC(=O)[C@@]1(O)F>>C[C@@H]1CN=C(O)[C@@]1(O)F  2.42 ± 0.03  0.61 ± 0.03
C[C@@H]1CNC(=O)[C@@]1(O)F>>CC1CN=C(O)C1=O.F  2.96 ± 0.03  0.95 ± 0.03
C[C@@H]1CNC(=O)[C@@]1(O)F>>C=CCN/C(O)=C(/O)F  3.90 ± 0.03  2.46 ± 0.03
C[C@@H]1CNC(=O)[C@@]1(O)F>>CCCNC(=O)C(=O)F  3.95 ± 0.03  0.19 ± 0.03
BCC(C)/C=C(\OC)OCN>>BCC(C)/C=C(/O)OC.C=N  2.01 ± 0.03  0.82 ± 0.03
BCC(C)/C=C(\OC)OCN>>BC[C@@H](C)[C@H](C)C(=O)OCN  3.23 ± 0.03  -1.75 ± 0.03
BCC(C)/C=C(\OC)OCN>>BCC(C)C#COC.NCO  3.86 ± 0.03  1.84 ± 0.03
C=CC(=C=O)C(=S)S>>O=C1CC=C1C(=S)S  1.28 ± 0.02  0.11 ± 0.02
C=CC(=C=O)C(=S)S>>C=CC1C(=O)SC1=S  2.32 ± 0.03  -0.39 ± 0.02
C=C1CCCC1(S)C#CC>>C=C=C1[C@]2(C)CCC[C@]12S  2.42 ± 0.03  0.69 ± 0.03
C=C1CCCC1(S)C#CC>>C=C1CCCC12S/C2=C/C  2.59 ± 0.03  -0.46 ± 0.03
C=C1CCCC1(S)C#CC>>C=CCCCC(=S)C#CC  3.29 ± 0.03  0.53 ± 0.03
C=C1CCCC1(S)C#CC>>CC#C[C@@]1(S)CC[C@H]2C[C@H]21  3.38 ± 0.09  0.21 ± 0.03
C=C1CCCC1(S)C#CC>>C=C(CCC)C(=S)C#CC  3.39 ± 0.03  0.31 ± 0.03
C=C1CCCC1(S)C#CC>>C=CC(S)(C#CC)C(=C)C  3.78 ± 0.09  0.83 ± 0.03